Calculated barriers (gas phase, no zero-point energy; relative to separate molecules)

# CCC(N)(Br)C(C)(O)O

| product | barrier (kJ/mol) |
|---|---|
| Br.C/C=C(/N)C(C)(O)O | 93 ± 3 |
| CCC(N)(Br)C(C)=O.O | 192 ± 3 |
| C=C(O)C(N)(Br)CC.O | 300 ± 3 |
| C/C=C(/[NH3+])C(C)(O)O.[Br-] | 318 ± 3 |

# CC1(Br)C=C1N.O=C[SiH]1CC1

| product | barrier (kJ/mol) |
|---|---|
| C[C@]1(Br)C[C@]1(N)[SiH]1CC1.[C-]#[O+] | 122 ± 3 |
| C[C@]1(Br)[C-]2[NH2+][C@H]([SiH]3CC3)O[C@H]21 | 145 ± 4 |

# C=CCC1=CC(C)O1

| product | barrier (kJ/mol) |
|---|---|
| C=CCC(=O)/C=C/C | 109 ± 1 |
| C#C.C=C1CC(C)O1 | 281 ± 1 |
| C#CCC=C.CC=O | 312 ± 1 |
| C=CC=C=CC(C)O | 330 ± 1 |

# B[C@@]1(C)C[C@H](F)C1

| product | barrier (kJ/mol) |
|---|---|
| C[C@H]1BC[C@@H](F)C1 | 68 ± 2 |
| BC1(C)C=CC1.F | 273 ± 2 |

# C=C=C(C)N(CC)OCO

| product | barrier (kJ/mol) |
|---|---|
| C=C/C(C)=N\CC.O=CO | 120 ± 3 |
| C=C/C(C)=[N+](\[O-])CC.C=O | 129 ± 3 |
| C/C=N/OCO.CC#CC | 188 ± 3 |
| C=C=C(C)N(O)CC.C=O | 247 ± 3 |

# C1=NC[C@H]2O[C@@H]12.N[C@H]1[C@@H](N)[C@@H]1S

| product | barrier (kJ/mol) |
|---|---|
| N[C@H]1[C@@H](N)[C@@H]1S[C@@H]1NC[C@H]2O[C@H]21 | 123 ± 4 |